Calculated reactions, lowest barriers found (electronic energies, gas phase; reactants and products apart; machine-learned potential)

Reactant: COCON=O
Product: COC=O.N=O
Barrier: 35.9 ± 0.4 kcal/mol
Reaction energy: -4.4 ± 2.0 kcal/mol

Reactant: COCON=O
Product: C=O.CON=O
Barrier: 38.4 ± 0.5 kcal/mol
Reaction energy: +15.4 ± 0.4 kcal/mol

Reactant: COCON=O
Product: C=O.C=O.N=O
Barrier: 56.6 ± 0.4 kcal/mol
Reaction energy: +33.1 ± 2.0 kcal/mol

Reactant: COCON=O
Product: O=NCOCO
Barrier: 66.5 ± 0.4 kcal/mol
Reaction energy: -6.9 ± 0.4 kcal/mol

* * *

Reactant: C=C(S)S.CC1(SS)CO1
Product: CC(=S)S.CC1([SH]=S)CO1
Barrier: 23.6 ± 0.8 kcal/mol
Reaction energy: +11.9 ± 0.7 kcal/mol

Reactant: C=C(S)S.CC1(SS)CO1
Product: CC(O)(CCC(=S)S)SS
Barrier: 43.9 ± 0.7 kcal/mol
Reaction energy: -47.5 ± 0.7 kcal/mol